Calculated relative energies of isomers, kcal/mol (electronic energies, gas phase; best shapes found)

FC[S-]  0.0
[CH2-]SF  20.9 ± 0.2
F[CH-]S  46.3 ± 0.2

C/N=C/[C@H](F)[C@@H](C)N  0.0
C=C[C@@H](F)[C@H](N)NC  7.7 ± 0.6
CN[C@H]1N[C@H](C)[C@H]1F  12.5 ± 0.6

C=C1OCC(N=O)=C1Cl  0.0
O=N[C@]12CO[C][C@@]1(Cl)C2  53.7 ± 2.1
O=NC12COC(=C1Cl)C2  108.0 ± 2.1

C[C@](N)(F)[C@@H]1SC1=S  0.0
CC(N)(F)C(S)=C=S  4.5 ± 0.6
CC(N)(F)C(=S)C=S  7.2 ± 0.6